Addition, calculated barrier (gas phase, no zero-point energy; relative to separate molecules; closed-shell steps only; machine-learned potential, ±0.8 kcal/mol)

(barrier; kcal/mol)
C#CC(Cl)CO.O=CC(=O)O | C=C(OC(=O)C=O)C(Cl)CO | 32
C=C(C=N)CO.NOCC(=O)O | CC(C=N)(CO)OC(=O)CON | 54
NC1(S)C=CC1.NCC1=C(O)N1 | NCC1=N[C@]1(O)[C@@H]1CC[C@]1(N)S | 15
C=C1NC1NC.CCCP | CCCPC[C@H]1N[C@H]1NC | 83
C=CCP(C)N.O=c1oosc1=O | CP(N)/C=C/CC1(O)OOSC1=O | 27
C#CC(=C)CS.C=COC(=S)Cl | C#C/C(=C\S)CC(C)OC(=S)Cl | 38